Computed reactions, easiest found (gas phase, no zero-point energy; relative to separate molecules; ±3 kJ/mol)

reaction, barrier, reaction energy (kJ/mol)
C=CO.COc1ccc(C2=CC(=O)OC2=O)cc1>>COC1=C[C@H]2C[C@H](O)[C@H]3C(=O)OC(=O)C3=C2C=C1,142,-57